Calculated reaction energies (gas phase, no zero-point energy; reactants and products apart; closed-shell steps only; from a machine-learned potential)

{"reactant": "C=C(O)C(C)=C=C(Cl)OC=O", "reactions_kcal_mol": [{"product": "C=C(O)/C(C)=C/C(=O)Cl.[C-]#[O+]", "reaction_energy": -26.9, "error": 0.8, "type": "loss of carbon monoxide"}, {"product": "C=C(O)C(C)(C#CCl)OC=O", "reaction_energy": 10.2, "error": 0.8, "type": "[3,3] sigmatropic shift"}, {"product": "C=C(O)C(=C)C#COC=O.Cl", "reaction_energy": 26.9, "error": 0.8, "type": "loss of hydrogen chloride"}, {"product": "CC(=O)C(C)=C=C(Cl)OC=O", "reaction_energy": -8.3, "error": 0.8, "type": "[1,3] hydrogen shift"}]}

{"reactant": "CC1=C(O)N2N(N)SC12F", "reactions_kcal_mol": [{"product": "CC1=C(O)[N-]C1(F)SN=[NH2+]", "reaction_energy": 10.4, "error": 2.1, "type": "ring opening"}, {"product": "C/C(C(F)=S)=C(O)/N=N/N", "reaction_energy": -44.5, "error": 0.7}, {"product": "CC1=C(F)SN(N)N=C1O", "reaction_energy": -32.5, "error": 0.7, "type": "ring opening"}]}

{"reactant": "C=C1OP1C.OC1(Br)CCC1", "reactions_kcal_mol": [{"product": "CC(=O)P(C)Br.O=C1CCC1", "reaction_energy": -41.5, "error": 0.8}, {"product": "CP1OC1COC1(Br)CCC1", "reaction_energy": -21.3, "error": 0.8, "type": "addition"}]}

{"reactant": "CN(C=N)C(C)(C)CN", "reactions_kcal_mol": [{"product": "CNC(C)(C)CNC=N", "reaction_energy": -1.6, "error": 0.6}, {"product": "C/N=C/NC(C)(C)CN", "reaction_energy": -3.4, "error": 0.6, "type": "[1,3] shift of a group"}, {"product": "CNC(C)(C)CN.[C-]#[NH+]", "reaction_energy": 31.2, "error": 0.6}, {"product": "C=N.C=NC(C)(C)CN", "reaction_energy": 28.8, "error": 0.6}, {"product": "C=N.CC(C)N(C)C=N", "reaction_energy": 21.6, "error": 0.6}]}

{"reactant": "NC1=CCC1P.O=C1OC=C2CN12", "reactions_kcal_mol": [{"product": "O=c1[nH]c(CNC2=CCC2P)co1", "reaction_energy": -78.7, "error": 0.9}, {"product": "NC1=CC[C@H]1P[C@@]1(O)OC=C2CN21", "reaction_energy": -6.7, "error": 0.9, "type": "addition"}, {"product": "NC1=C(P)C[C@H]1O[C@@H]1OC=C2CN21", "reaction_energy": -0.3, "error": 0.9, "type": "addition"}, {"product": "N=C1[C@H](O[C@@H]2OC=C3CN32)C[C@H]1P", "reaction_energy": 8.6, "error": 0.9, "type": "addition"}]}

{"reactant": "C=CC1[C@H]2C[C@H]12.O=CP12=C3NSC31O2", "reactions_kcal_mol": [{"product": "OC(CC=C1C2CC12)P12=C3NSC31O2", "reaction_energy": -16.1, "error": 1.0, "type": "addition"}]}